Substituent effects on [R]C1CC=CC(=O)C1, calculated (gas phase, electronic energies; closed-shell steps only; lowest routes found)

R = isopropyl: CC(C)C1CC=CC(=O)C1 → CC(C)[C@]12CC[C@H]1C(=O)C2

| R | barrier (kJ/mol) | reaction energy (kJ/mol) |
|---|---|---|
| isopropyl | 331 ± 9 | +122 ± 2 |
| chloromethyl | 335 ± 9 | +127 ± 3 |
| ethyl | 335 ± 8 | +127 ± 2 |
| allyl | 338 ± 9 | +128 ± 2 |
| fluoro | 346 ± 9 | +129 ± 2 |
| acetoxy | 346 ± 9 | +128 ± 2 |
| trifluoromethoxy | 346 ± 9 | +131 ± 4 |